Easiest reactions found, calculated (gas phase, electronic energies; reactants and products apart; closed-shell steps only; from a machine-learned potential)

product, reaction energy, barrier (kcal/mol)

C[C@H]1C[SiH2]S[C@@]12CO2
CC1C[SiH2]OCC1=S	-18.8 ± 0.6	39.8 ± 0.6
CC1C[SiH2]SCC1=O	-23.9 ± 0.6	47.9 ± 0.6
C[C@H]1C[SiH2]S[C@@H]1C=O	-20.4 ± 0.6	50.1 ± 2.1
CC1=C(CO)S[SiH2]C1	-11.9 ± 0.6	57.7 ± 0.6
C/C(C[SiH2]S)=C1/CO1	24.1 ± 0.6	64.9 ± 0.6

* * *

FSCCBr
F.S=CCBr	0.7 ± 0.3	54.1 ± 0.3  (loss of hydrogen fluoride)
Br.C=CSF	20.5 ± 0.4	61.3 ± 0.4  (loss of hydrogen bromide)
BrC1CS1.F	1.3 ± 0.3	75.9 ± 0.3  (loss of hydrogen fluoride)
Br[S+]1[CH-]C1.F	37.1 ± 0.4	90.8 ± 2.0  (loss of hydrogen fluoride)

* * *

[NH2+]=C/C([SiH2-])=C1/CCS1
N=CC(=[SiH2])C1CCS1	-16.5 ± 2.1	30.1 ± 2.1  ([1,4] hydrogen shift)
[NH2+]=CC(=[SiH2])C1([S-])CC1	8.6 ± 2.1	38.1 ± 2.1  ([1,2] shift of a group)

* * *

ClC1=C2NC(CO2)O1
[O-]/C(Cl)=C1\[NH+]=CCO1	-56.6 ± 0.6	1.1 ± 0.6  (ring opening)

* * *

CP(C)CCC(Cl)B(O)O
CP(C)CC(CCl)B(O)O	0.6 ± 0.7	67.2 ± 0.7
C=PC.CCC(Cl)B(O)O	28.1 ± 0.7	96.8 ± 0.7

* * *

COCCCC(Cl)C(C)C
COCC/C=C/C(C)C.Cl	20.2 ± 0.7	55.6 ± 0.7  (loss of hydrogen chloride)
COCCCC=C(C)C.Cl	19.1 ± 0.7	58.7 ± 0.7  (loss of hydrogen chloride)
C=CCC(Cl)C(C)C.CO	17.4 ± 0.7	72.5 ± 0.7  (loss of methanol)

* * *

CSCC(C)O
CC=O.[CH2-][SH+]C	73.9 ± 0.4	67.8 ± 0.4  (loss of acetaldehyde)
C/C=C/SC.O	13.8 ± 0.4	70.7 ± 0.4  (loss of water)
C/C=C\SC.O	14.6 ± 0.4	71.4 ± 0.4  (loss of water)
C=CCSC.O	16.6 ± 0.4	72.4 ± 0.4  (loss of water)
COC(C)CS	10.9 ± 0.4	84.8 ± 0.4
CCC=O.CS	15.3 ± 0.4	85.1 ± 0.4  (loss of methanethiol)
CC=O.CSC	16.2 ± 0.4	90.2 ± 0.4  (loss of acetaldehyde)
C.CSCC=O	13.3 ± 0.4	91.3 ± 0.4  (loss of methane)

* * *

C=NC(SCC)/C(=C\C)CN
C#N.CCS/C=C(\CC)CN	0.3 ± 0.8	48.1 ± 0.8  (loss of hydrogen cyanide)

* * *

CC(=O)OC(Cl)CCc1ccncc1
CC(=O)Cl.O=CCCc1ccncc1	20.0 ± 1.0	42.0 ± 1.0
CC(=O)O/C=C\Cc1ccncc1.Cl	19.5 ± 1.0	49.6 ± 1.0  (loss of hydrogen chloride)
CC(=O)O.Cl/C=C\Cc1ccncc1	16.6 ± 1.0	55.5 ± 1.0  (loss of acetic acid)
C=C(O)OC(Cl)CCc1ccncc1	26.5 ± 1.0	76.2 ± 1.0  ([1,3] hydrogen shift)

* * *

C#CCC(Cl)CCS
C#CC/C=C/CS.Cl	19.2 ± 0.6	59.8 ± 0.6  (loss of hydrogen chloride)
C#CC/C=C\CS.Cl	21.0 ± 0.6	60.7 ± 0.6  (loss of hydrogen chloride)
C=C=C.SC/C=C\Cl	25.6 ± 0.6	63.3 ± 0.6
C#CCC(Cl)C=C.S	22.2 ± 0.6	75.5 ± 0.6  (loss of hydrogen sulfide)
C#CCC(C)Cl.C=S	25.9 ± 0.6	88.3 ± 0.6

* * *

CO[C@]1(C)N[C@]1(O)C(=S)Cl
COC(C)(N)C(=O)C(=S)Cl	-16.4 ± 0.7	43.9 ± 0.7
CS/C(Cl)=C(/O)NC(C)=O	-47.9 ± 0.7	54.8 ± 0.7
CC1=NC1(O)C(=S)Cl.CO	17.3 ± 0.7	62.7 ± 0.7  (loss of methanol)
COC1(C)N=C1C(=S)Cl.O	22.1 ± 0.7	66.0 ± 0.7  (loss of water)

* * *

ClC1=NOC1.FC(CS)N=S
FC(CS)NSN1OC=C1Cl	-26.4 ± 2.1	18.2 ± 2.1  (addition)